Computed reactions and their energies (electronic energies, gas phase; products apart; ±0.4 kcal/mol)

# NPC#CCO
- OCC12[C-]=[PH]1[NH2+]2: energy change +49.6 kcal/mol
- C=C=C=PN.O: energy change +8.8 kcal/mol  (loss of water)
- N[PH]#C/C=C\O: energy change +26.1 kcal/mol  ([1,2] hydrogen shift)
- C=C=C(O)PN: energy change +0.7 kcal/mol  ([1,3] shift of a group)
- C#CCO.N=P: energy change +38.7 kcal/mol
- NP/C=C1\CO1: energy change +6.7 kcal/mol
- C#CPN.C=O: energy change +20.5 kcal/mol  (loss of formaldehyde)